Isomers, calculated energies in kJ/mol (electronic energies, gas phase; best shapes found; ±3 kJ/mol)

isomer,energy
CSC(=N)C(=O)NS[SiH3],0
CSC1(C=O)NNS[SiH2]1,104
CS/C(C=O)=N\NS[SiH3],147
CSC1NN(S[SiH3])C1=O,153
CSC(=C=O)NNS[SiH3],213